Calculated start, saddle point and product (gas phase, no zero-point energy; ±0.6 kcal/mol)

CNC(S)C=O → C[NH2+]C([S-])C=O ([1,3] hydrogen shift)

Start (Å)
C 1.33 -0.51 1.04
N -0.09 -0.21 0.89
C -0.37 0.62 -0.25
S -2.06 1.28 -0.18
C -0.26 -0.21 -1.51
O 0.40 0.10 -2.47
H 1.66 -1.10 0.18
H 1.95 0.39 1.10
H 1.48 -1.11 1.93
H -0.45 0.24 1.72
H 0.28 1.50 -0.35
H -2.63 0.08 -0.02
H -0.85 -1.14 -1.48

Saddle point (Å), 30.4 kcal/mol above the start
C 0.86 -0.96 0.95
N -0.25 0.00 0.88
C -0.34 0.93 -0.30
S -2.14 1.10 -0.33
C 0.07 0.23 -1.57
O 0.79 0.72 -2.40
H 0.77 -1.68 0.14
H 1.82 -0.45 0.88
H 0.80 -1.49 1.90
H -0.28 0.58 1.71
H 0.24 1.84 -0.17
H -1.52 -0.13 0.64
H -0.43 -0.75 -1.73

Product (Å), 17.1 kcal/mol from the start
C 1.05 -0.64 1.09
N -0.29 -0.08 0.81
C -0.43 0.84 -0.40
S -2.08 1.46 -0.39
C -0.26 0.00 -1.64
O 0.54 0.24 -2.52
H 1.38 -1.20 0.22
H 1.74 0.18 1.26
H 1.01 -1.29 1.96
H -0.66 0.49 1.58
H 0.38 1.57 -0.32
H -1.00 -0.80 0.68
H -1.00 -0.82 -1.72

Bond lengths, start to saddle to product (Å; atoms in order): S4–H12 1.34, 1.69, 2.72; N2–H12 2.71, 1.30, 1.02


COC(C)[B-]1(C)C[SH+]1 → C=[S+][BH-](C)C(C)OC

Start (Å)
C -2.41 1.46 0.10
O -1.41 0.58 0.56
C -0.33 0.40 -0.37
C -0.75 -0.39 -1.60
B 0.79 -0.30 0.54
C 0.77 -1.85 0.80
C 1.79 0.64 1.28
S 2.83 0.40 -0.23
H -3.11 1.60 0.92
H -1.98 2.42 -0.19
H -2.96 1.04 -0.76
H 0.01 1.40 -0.69
H -1.49 0.14 -2.19
H -1.17 -1.35 -1.30
H 0.12 -0.57 -2.23
H 1.61 -2.21 1.40
H -0.15 -2.07 1.37
H 0.71 -2.44 -0.11
H 1.56 1.70 1.33
H 2.33 0.30 2.16
H 3.37 -0.76 0.14

Saddle point (Å), 39.6 kcal/mol above the start
C -2.08 1.47 0.02
O -1.04 0.61 0.45
C -0.07 0.32 -0.57
C -0.69 -0.47 -1.72
B 1.11 -0.55 0.06
C 0.85 -1.81 1.01
C 1.64 0.83 1.57
S 2.94 0.67 0.60
H -2.64 1.76 0.90
H -1.67 2.37 -0.46
H -2.76 0.98 -0.68
H 0.31 1.27 -0.96
H -1.48 0.09 -2.22
H -1.11 -1.40 -1.36
H 0.08 -0.69 -2.46
H 1.74 -2.14 1.53
H 0.06 -1.63 1.74
H 0.52 -2.64 0.37
H 0.91 1.63 1.42
H 1.51 0.22 2.45
H 1.99 -0.73 -0.77

Product (Å), 23.9 kcal/mol from the start
C -1.86 1.53 -0.18
O -0.90 0.60 0.26
C -0.02 0.15 -0.79
C -0.72 -0.82 -1.72
B 1.28 -0.56 -0.13
C 0.98 -1.75 0.90
C 1.24 1.23 2.15
S 2.17 0.94 0.86
H -2.44 1.82 0.69
H -1.37 2.42 -0.59
H -2.53 1.12 -0.93
H 0.27 1.04 -1.38
H -1.59 -0.38 -2.22
H -1.06 -1.70 -1.16
H -0.03 -1.16 -2.49
H 1.87 -2.07 1.46
H 0.20 -1.51 1.63
H 0.63 -2.62 0.35
H 1.48 2.05 2.81
H 0.38 0.61 2.35
H 2.14 -0.78 -0.95

Changing bonds at start, saddle and product (Å; atoms numbered as listed): B5–C7 1.55, 2.11, 2.89; S8–H21 1.34, 2.18, 2.50; B5–H21 2.66, 1.22, 1.21


CCB(C)C(C)(C)C → C=C.CBC(C)(C)C (loss of ethylene)

Start (Å)
C -1.13 -2.19 1.19
C 0.16 -1.75 0.49
B 0.31 -0.18 0.60
C 0.67 0.44 2.00
C 0.12 0.74 -0.67
C 0.10 2.24 -0.36
C -1.16 0.38 -1.43
C 1.32 0.45 -1.59
H -1.25 -3.28 1.16
H -2.01 -1.76 0.72
H -1.14 -1.89 2.24
H 0.14 -2.11 -0.55
H 1.01 -2.23 0.98
H -0.02 1.24 2.28
H 1.65 0.92 1.92
H 0.72 -0.29 2.81
H 0.01 2.82 -1.28
H 1.01 2.56 0.14
H -0.74 2.50 0.28
H -1.18 -0.68 -1.72
H -2.05 0.57 -0.83
H -1.24 0.97 -2.34
H 1.35 -0.59 -1.90
H 1.26 1.07 -2.49
H 2.27 0.68 -1.09

Saddle point (Å), 33.6 kcal/mol above the start
C -0.74 -1.95 1.06
C 0.51 -1.90 0.50
B -0.07 -0.17 0.82
C 0.92 0.36 1.97
C -0.13 0.55 -0.64
C -0.57 2.00 -0.39
C -1.17 -0.10 -1.56
C 1.22 0.58 -1.35
H -1.62 -2.08 0.45
H -1.22 -0.16 1.26
H -0.87 -2.08 2.13
H 0.63 -2.02 -0.56
H 1.39 -2.02 1.12
H 0.64 1.36 2.30
H 1.96 0.41 1.64
H 0.90 -0.28 2.86
H -0.64 2.54 -1.34
H 0.16 2.53 0.23
H -1.54 2.05 0.10
H -0.92 -1.14 -1.79
H -2.16 -0.08 -1.11
H -1.23 0.44 -2.51
H 1.56 -0.41 -1.64
H 1.16 1.18 -2.26
H 1.99 1.03 -0.72

Product (Å), 30.9 kcal/mol from the start
C -0.54 -2.59 0.86
C 0.65 -2.52 0.27
B -0.28 0.26 0.94
C 0.91 0.37 1.95
C -0.21 0.79 -0.54
C -0.67 2.26 -0.37
C -1.21 0.10 -1.47
C 1.18 0.79 -1.18
H -1.45 -2.66 0.28
H -1.37 0.01 1.37
H -0.64 -2.57 1.93
H 0.75 -2.54 -0.80
H 1.56 -2.44 0.85
H 0.88 1.39 2.35
H 1.90 0.24 1.51
H 0.82 -0.29 2.81
H -0.71 2.74 -1.35
H 0.03 2.82 0.25
H -1.66 2.32 0.08
H -0.93 -0.94 -1.66
H -2.21 0.10 -1.05
H -1.25 0.61 -2.44
H 1.56 -0.23 -1.30
H 1.15 1.25 -2.17
H 1.89 1.34 -0.57

Changing bonds at start, saddle and product (Å; atoms numbered as listed): C1–H10 1.09, 1.87, 2.77; C2–B3 1.58, 1.85, 3.00; B3–H10 2.81, 1.23, 1.20